Computed reactions, easiest found (electronic energies, gas phase; reactants and products apart; closed-shell steps only)

reactant: CB/C=C(/C)O.O=CPC1CS1
product: CB[C@@H](C(C)=O)[C@H](O)P[C@H]1CS1
barrier: 12 ± 1 kcal/mol
reaction energy: -20 ± 1 kcal/mol

reactant: CB/C=C(/C)O.O=CPC1CS1
product: C[BH-]1C(C(C)=O)[O+]1CPC1CS1
barrier: 40 ± 1 kcal/mol
reaction energy: -4 ± 1 kcal/mol

reactant: CB/C=C(/C)O.O=CPC1CS1
product: CBC[C@@](C)(O)P(C=O)[C@@H]1CS1
barrier: 43 ± 1 kcal/mol
reaction energy: -12 ± 1 kcal/mol

* * *

reactant: C=C(CCO)ON
product: C=CC(=C)ON.O
barrier: 73 ± 1 kcal/mol
reaction energy: 11 ± 1 kcal/mol

reactant: C=C(CCO)ON
product: CC1(CCO)NO1
barrier: 76 ± 1 kcal/mol
reaction energy: -3 ± 1 kcal/mol

reactant: C=C(CCO)ON
product: C=C=CCO.NO
barrier: 83 ± 1 kcal/mol
reaction energy: 33 ± 1 kcal/mol

reactant: C=C(CCO)ON
product: NOC1CCOC1
barrier: 88 ± 1 kcal/mol
reaction energy: -4 ± 1 kcal/mol

* * *

reactant: NCOS(=O)F.[O-]/C=C1/OC=[S+]1
product: O=CS/C(=C/[O-])[NH2+]COS(=O)F
barrier: 20 ± 1 kcal/mol
reaction energy: -40 ± 1 kcal/mol

* * *

reactant: C=CSC(C)(NO)OC
product: CC=S.CO/C(C)=N/O
barrier: 30 ± 1 kcal/mol
reaction energy: 1 ± 1 kcal/mol

reactant: C=CSC(C)(NO)OC
product: CC=S.CO/C(C)=N\O
barrier: 31 ± 1 kcal/mol
reaction energy: 6 ± 1 kcal/mol

reactant: C=CSC(C)(NO)OC
product: C=CS/C(C)=N\O.CO
barrier: 53 ± 1 kcal/mol
reaction energy: 7 ± 1 kcal/mol

reactant: C=CSC(C)(NO)OC
product: C=CSO.COC(C)=N
barrier: 68 ± 2 kcal/mol
reaction energy: -19 ± 1 kcal/mol

reactant: C=CSC(C)(NO)OC
product: C=CSC(=C)NO.CO
barrier: 71 ± 1 kcal/mol
reaction energy: 20 ± 1 kcal/mol

* * *

reactant: CC1CC(=O)SC(=N)O1
product: CC(CC(=O)S)OC#N
barrier: 58 ± 1 kcal/mol
reaction energy: 16 ± 1 kcal/mol

reactant: CC1CC(=O)SC(=N)O1
product: CC(CC(O)=S)OC#N
barrier: 59 ± 1 kcal/mol
reaction energy: 18 ± 1 kcal/mol

reactant: CC1CC(=O)SC(=N)O1
product: C/C=C/C(=O)SC(N)=O
barrier: 62 ± 1 kcal/mol
reaction energy: -4 ± 1 kcal/mol

reactant: CC1CC(=O)SC(=N)O1
product: CC(C=C=O)OC(=N)S
barrier: 63 ± 1 kcal/mol
reaction energy: 23 ± 1 kcal/mol

reactant: CC1CC(=O)SC(=N)O1
product: CC(O)CC(=O)SC#N
barrier: 64 ± 1 kcal/mol
reaction energy: 9 ± 1 kcal/mol

reactant: CC1CC(=O)SC(=N)O1
product: C/C=C\C(=O)SC(N)=O
barrier: 66 ± 1 kcal/mol
reaction energy: -2 ± 1 kcal/mol

reactant: CC1CC(=O)SC(=N)O1
product: CC(C=C=O)OC(N)=S
barrier: 67 ± 1 kcal/mol
reaction energy: 10 ± 1 kcal/mol

reactant: CC1CC(=O)SC(=N)O1
product: CC1C=C(O)SC(=N)O1
barrier: 70 ± 1 kcal/mol
reaction energy: 17 ± 1 kcal/mol

* * *

reactant: C/C(Cl)=C1/[C]O1.Cl[C@@H]1O[C@H]2O[C@H]21
product: C/C(Cl)=C1\O[C@@]12O[C@H]1O[C@H]1[C@@H]2Cl
barrier: 44 ± 1 kcal/mol
reaction energy: -94 ± 1 kcal/mol

* * *

reactant: C=C(C(=N)N(C)N)C(C)=O
product: C/C([O-])=C(\C)C(=N)[N+](C)=N
barrier: 54 ± 2 kcal/mol
reaction energy: 32 ± 2 kcal/mol

reactant: C=C(C(=N)N(C)N)C(C)=O
product: C=C(C#N)C(C)=O.CNN
barrier: 62 ± 1 kcal/mol
reaction energy: 15 ± 1 kcal/mol

reactant: C=C(C(=N)N(C)N)C(C)=O
product: C=C1C(N(C)N)=NC1(C)O
barrier: 66 ± 1 kcal/mol
reaction energy: 16 ± 1 kcal/mol

reactant: C=C(C(=N)N(C)N)C(C)=O
product: C=NC(=N)C(=C)C(C)=O.N
barrier: 67 ± 1 kcal/mol
reaction energy: -2 ± 1 kcal/mol

reactant: C=C(C(=N)N(C)N)C(C)=O
product: C=CC(C)=O.CN(N)C#N
barrier: 104 ± 1 kcal/mol
reaction energy: 21 ± 1 kcal/mol

* * *

reactant: CN1[C@@]2(C)OCC[C@]1(S)S2
product: CC1=[N+](C)C([S-])(S)CCO1
barrier: 17 ± 1 kcal/mol
reaction energy: 2 ± 1 kcal/mol

reactant: CN1[C@@]2(C)OCC[C@]1(S)S2
product: C[N+]1=C(S)CCOC1(C)[S-]
barrier: 22 ± 1 kcal/mol
reaction energy: 11 ± 1 kcal/mol

reactant: CN1[C@@]2(C)OCC[C@]1(S)S2
product: C[NH+]1C2([S-])CCOC1(C)S2
barrier: 31 ± 1 kcal/mol
reaction energy: 11 ± 1 kcal/mol

reactant: CN1[C@@]2(C)OCC[C@]1(S)S2
product: C/N=C(/S)CCOC(C)=S
barrier: 46 ± 1 kcal/mol
reaction energy: -3 ± 1 kcal/mol

reactant: CN1[C@@]2(C)OCC[C@]1(S)S2
product: CN1C(=S)CCOC1(C)S
barrier: 47 ± 1 kcal/mol
reaction energy: -17 ± 1 kcal/mol